Calculated reactions (electronic energies, gas phase; relative to the pair in contact; products in contact; from a machine-learned potential)

C[C:3]#[O+:4].Cl[CH2:1][F:2]>>C/[C:3]([F:2])=[O+:4]/[CH2:1]Cl
broken C1-F2; formed C1-O4, F2-C3
activation energy 26.1 ± 0.4 kcal/mol, reaction energy 0.2 ± 0.4 kcal/mol

C[C:3]#[O+:4].F[CH2:1][Cl:2]>>C/[C:3]([Cl:2])=[O+:4]/[CH2:1]F
broken C1-Cl2; formed C1-O4, Cl2-C3
activation energy 38.1 ± 0.4 kcal/mol, reaction energy 2.6 ± 0.4 kcal/mol

C[C:2]#[O+:3].F[CH2:1]Cl>>C/[CH:2]=[O+:3]/[CH:1](F)Cl
broken C1-H4; formed C1-O3, H4-C2
activation energy 51.0 ± 0.4 kcal/mol, reaction energy 9.1 ± 0.4 kcal/mol


Fc1ccc([CH2:1][F:2])cc1.[NH4+:3]>>Fc1ccc([CH2+:1])cc1.[FH:2].[NH3:3]
broken C1-F2, N3-H4; formed F2-H4
activation energy 19.4 ± 0.7 kcal/mol, reaction energy 18.6 ± 0.8 kcal/mol


CS[CH2:1][F:2].[NH4+:3]>>C[S+]=[CH2:1].[FH:2].[NH3:3]
broken C1-F2, N3-H4; formed F2-H4
activation energy 14.4 ± 0.4 kcal/mol, reaction energy 11.6 ± 0.4 kcal/mol

C[S:2][CH2:1]F.[NH4+:3]>>C[SH:2].F[CH2:1][NH3+:3]
broken C1-S2, N3-H4; formed C1-N3, S2-H4
activation energy 76.2 ± 0.3 kcal/mol, reaction energy 10.2 ± 0.4 kcal/mol

C[S:1]CF.[NH4+:2]>>C[SH+:1]CF.[NH3:2]
broken N2-H3; formed S1-H3
activation energy 85.3 ± 0.3 kcal/mol, reaction energy 24.7 ± 0.3 kcal/mol


FCc1ccc(C(F)(F)F)[cH:2][cH:1]1.[N+](=[N-:3])=[N-:4]>>FCC1=CC=C(C(F)(F)F)[C@@H:2]2[C@H:1]1[N:4]=N[N-:3]2
formed C1-N4, C2-N3
activation energy 38.4 ± 1.1 kcal/mol, reaction energy 29.1 ± 1.1 kcal/mol

FC[c:1]1ccc(C(F)(F)F)c[cH:2]1.[N-]=[N+:4]=[N-:3]>>FC[C@@:1]12C=CC(C(F)(F)F)=C[C@@H:2]1[N-:3]2.N#[N:4]
broken N3-N4; formed C1-N3, C2-N3
activation energy 63.0 ± 1.1 kcal/mol, reaction energy 11.9 ± 1.1 kcal/mol


Nc1ccc(CF)[cH:1][cH:2]1.[N+](=[N-:3])=[N-:4]>>NC1=CC=C(CF)[C@H:1]2[C@@H:2]1[N-:4]N=[N:3]2
formed C1-N3, C2-N4
activation energy 43.6 ± 0.8 kcal/mol, reaction energy 31.2 ± 0.8 kcal/mol

Nc1cc[c:1](CF)[cH:2]c1.[N+](=[N-:3])=[N-:4]>>NC1=C[C@H:2]2[C@@:1](CF)(C=C1)[N:3]=N[N-:4]2
formed C1-N3, C2-N4
activation energy 47.1 ± 0.8 kcal/mol, reaction energy 36.2 ± 0.8 kcal/mol

N[c:1]1ccc(CF)c[cH:2]1.[N+](=[N-:3])=[N-:4]>>N[C@@:1]12C=CC(CF)=C[C@@H:2]1[N:3]=N[N-:4]2
formed C1-N4, C2-N3
activation energy 50.6 ± 0.9 kcal/mol, reaction energy 36.6 ± 0.8 kcal/mol


Cc1ccc([CH2:1][F:2])cc1.[Br-:3]>>Cc1ccc([CH2:1][Br:3])cc1.[F-:2]
broken C1-F2; formed C1-Br3
activation energy 39.2 ± 0.7 kcal/mol, reaction energy 30.4 ± 0.7 kcal/mol